Calculated reactions, lowest barriers found (gas phase, no zero-point energy; products apart; machine-learned potential, ±0.8 kcal/mol)

**CC(=O)CCN(C)C(=O)CN**

| product | barrier (kcal/mol) | reaction energy (kcal/mol) |
|---|---|---|
| C/N=C(/O)CN.C=CC(C)=O | 54.1 | 34.3 |
| CC(=O)CCN(C)C1(O)CN1 | 62.1 | 38.1 |
| C/C(O)=C/CN(C)C(=O)CN | 69.8 | 10.8 |
| C=C(O)CCN(C)C(=O)CN | 71.7 | 11.5 |
| C=CN(C)C(=O)CN.CC=O | 82.9 | 26.9 |
| C=NCCC(C)=O.NCC=O | 92.4 | 38.5 |
| CCN(C)C(=O)C(N)C(C)=O | 93.3 | -0.4 |